[R]C=C=O with hydrogen cyanide (addition): computed barriers against R (gas phase, electronic energies; relative to separate molecules; lowest routes found; machine-learned potential, ±0.5 kcal/mol)

R = dihydroxyboryl: C#N.O=C=CB(O)O → [C-]#[N+]C(=O)CB(O)O

| R | barrier relative to R = H (kcal/mol) | reaction energy (kcal/mol) |
|---|---|---|
| trimethylsilyl | -4 | -6 |
| dihydroxyboryl | -1 | 0 |
| chloromethyl | -1 | -11 |
| H | 0 | -11 |
| vinyl | +3 | -7 |
| methoxycarbonyl | +8 | -4 |
(R = H: 42 kcal/mol)